Ring closure (ring of 4), calculated (gas phase, electronic energies; closed-shell steps only)

reaction energy, barrier in kcal/mol
C/C=C(/[SiH3])C(=S)CC>>CCC1=C([SiH3])C(C)S1  -2.9 ± 0.6  30.3 ± 0.6
CS/C=C/C(=C=S)SC>>CSC1=CC(SC)C1=S  0.0 ± 0.6  27.4 ± 0.6
C=NC(OC)=C(C)C>>COC1=NCC1(C)C  -7.2 ± 0.6  34.9 ± 0.6
C=NC(N)=C=C=O>>NC1=NCC1=C=O  +0.4 ± 0.5  30.9 ± 0.5
C[C@@H]1N[C@](F)(/N=N/C(=S)Br)O1>>C[C@@H]1N[C@](F)(N2N=C(Br)S2)O1  +2.1 ± 0.8  30.4 ± 2.1
C=N/C(=C\C)C1(C)CO1>>C[C@@H]1CN=C1[C@@]1(C)CO1  -0.1 ± 0.6  41.1 ± 0.6
C=C(O/N=C(/C)OC)C(C)=N>>CO/C(C)=N\OC1=C(C)NC1  +23.7 ± 0.8  54.4 ± 0.8
C=C1C=C(C)[SiH2]C1>>CC12C=C(C[SiH2]1)C2  +70.8 ± 0.5  84.9 ± 0.5
C=C(C(O)=C=N)C(C)(O)F>>CC(O)(F)C1=C(O)C(=N)C1  -13.8 ± 0.7  23.6 ± 0.7
C=N/C(C)=C/Br>>CC1=NCC1Br  -1.2 ± 0.4  32.2 ± 0.4
C/C=C/N=C(\C)SC>>CS[C@@]1(C)N=C[C@@H]1C  +12.6 ± 0.6  42.2 ± 0.6
CC(C)=CC=O>>CC1(C)C=CO1  +23.8 ± 0.3  51.3 ± 0.2